Calculated relative energies of isomers, kcal/mol (gas phase, no zero-point energy; best shapes found; from a machine-learned potential, ±0.5 kcal/mol)

C=C1OCC=C1CF < C=C1OCC(F)C1=C < C#CC(=C)C(F)CO
0.0, 3.5, 27.7

---

CC[C@@H]1NCS[C@H]1SC < CC/C(=C\SC)NCS < CC/C=N/CSCSC < C=N[C@@H](CC)[C@@H](S)SC ≈ C/C=C/C(SC)SCN
0.0, 13.3, 13.8, 16.2, 16.2

---

C=C(C=O)C(C)(F)S < C=C1COSC1(C)F < C[C@@]12C[C@]1(F)COS2 < C[C@@]12COS[C@]1(F)C2
0.0, 13.2, 22.9, 23.9

---

COC([SiH3])C[SiH2]F < COC(C[SiH3])[SiH2]F < FCO[SiH2]CC[SiH3] < FCOC([SiH3])C[SiH3]
0.0, 0.7, 2.5, 45.6

---

C#CC(Cl)CN < NCC=C=CCl < NCC1C=C1Cl
0.0, 1.3, 20.8

---

NC1CC=NC1 < C=NCCC=N < C=NC/C=C/N < C=CC(N)N=C < CN1CC1C=N
0.0, 17.5, 19.5, 20.5, 30.9